Lowest calculated barriers found (gas phase, no zero-point energy; relative to separate molecules; products apart, ions in contact; closed-shell steps only; machine-learned potential)

Start: CC/C(OC(C)N)=C(/N)CF
* CC=N.CCC(=O)C(N)CF, ΔE 0.33 ± 0.03 eV; barrier 1.62 ± 0.03 eV
* CC/C(O)=C(/N)CF.CC=N, ΔE 0.57 ± 0.03 eV; barrier 1.91 ± 0.03 eV
* C=CN.CCC(=O)C(N)CF, ΔE 0.46 ± 0.03 eV; barrier 2.04 ± 0.03 eV
* CC/C([O-])=C(/N)CF.CC=[NH2+], ΔE 1.90 ± 0.09 eV; barrier 2.14 ± 0.09 eV  (dissociation)
Start: CN/C(C)=C(/C=N)CC#N
* C=C(NC)/C(=C\N)CC#N, ΔE 0.00 ± 0.03 eV; barrier 1.85 ± 0.03 eV  ([1,5] hydrogen shift)
* C#N.C=C(C=N)/C(C)=N/C, ΔE 1.17 ± 0.03 eV; barrier 2.14 ± 0.03 eV  (loss of hydrogen cyanide)
* C/N=C(\C)C(C=N)CC#N, ΔE -0.01 ± 0.03 eV; barrier 2.61 ± 0.03 eV  ([1,3] hydrogen shift)
* C#N.C=C(C=N)/C(C)=N\C, ΔE 1.20 ± 0.03 eV; barrier 3.14 ± 0.03 eV  (loss of hydrogen cyanide)
Start: CCON(C)C(C)=N
* C/N=C(\C)N.CC=O, ΔE -1.13 ± 0.02 eV; barrier 1.78 ± 0.02 eV  (loss of acetaldehyde)
* C=NC(C)=N.CCO, ΔE -0.55 ± 0.02 eV; barrier 2.66 ± 0.02 eV  (loss of ethanol)
* C=C(N)N(C)OCC, ΔE 0.40 ± 0.02 eV; barrier 2.84 ± 0.02 eV  ([1,3] hydrogen shift)
Start: CC1BC(=N)C1
* CC1C[BH-]1C#[NH+], ΔE -0.32 ± 0.02 eV; barrier 0.11 ± 0.02 eV  ([1,2] shift of a group)
* BC(=N)CC=C, ΔE 0.07 ± 0.02 eV; barrier 0.69 ± 0.02 eV
* B=C(C)CC=N, ΔE 0.67 ± 0.02 eV; barrier 1.51 ± 0.02 eV
* C=C(C)[BH2-]C#[NH+], ΔE -0.26 ± 0.02 eV; barrier 1.59 ± 0.02 eV
* BC(=N)/C=C\C, ΔE -0.11 ± 0.02 eV; barrier 1.77 ± 0.02 eV
* C=CBC(=C)N, ΔE -0.68 ± 0.02 eV; barrier 2.08 ± 0.02 eV
Start: COc1ccc(CC([SiH3])Cl)cc1
* COC1=CCC2=C[C@H]1[SiH2][C@@H](Cl)C2, ΔE 1.88 ± 0.04 eV; barrier 3.01 ± 0.04 eV
Start: Nc1ccc(CC(=O)OO[N+](=O)[O-])cc1
* Nc1ccc(CC(=O)OOON=O)cc1, ΔE 1.21 ± 0.05 eV; barrier 2.15 ± 0.10 eV  ([1,2] shift of a group)
* Nc1ccc(C=C=O)cc1.O=[N+]([O-])OO, ΔE 1.51 ± 0.05 eV; barrier 3.12 ± 0.05 eV
Start: C=CCC(C)Cl
* C=C/C=C/C.Cl, ΔE 0.66 ± 0.02 eV; barrier 2.36 ± 0.02 eV  (loss of hydrogen chloride)
* C=C/C=C\C.Cl, ΔE 0.71 ± 0.02 eV; barrier 2.39 ± 0.02 eV  (loss of hydrogen chloride)
* C=CCC=C.Cl, ΔE 0.95 ± 0.02 eV; barrier 2.50 ± 0.02 eV  (loss of hydrogen chloride)
* C=CC.C=CCl, ΔE 1.20 ± 0.02 eV; barrier 2.73 ± 0.02 eV  (loss of propene)
* C=CC(C)CCl, ΔE 0.07 ± 0.02 eV; barrier 3.07 ± 0.02 eV
* C=CCCCCl, ΔE 0.09 ± 0.02 eV; barrier 3.24 ± 0.02 eV
* C[C@H]1C[C@H]1CCl, ΔE 0.32 ± 0.02 eV; barrier 3.28 ± 0.09 eV
* C[C@@H]1C[C@H](Cl)C1, ΔE 0.11 ± 0.02 eV; barrier 4.28 ± 0.02 eV
* ClC1CCCC1, ΔE -0.66 ± 0.02 eV; barrier 4.66 ± 0.02 eV
Start: CC(=O)CCCl.O=[O+][O-]
* CC1(CCCl)OOOO1, ΔE 0.31 ± 0.03 eV; barrier 0.94 ± 0.03 eV  ([3+2] cycloaddition)
* O=C(CCCl)COOO, ΔE -1.72 ± 0.03 eV; barrier 1.21 ± 0.09 eV  (addition)
Start: C=CC(=C)OC.CCCl
* CO/C(C)=C/CC(C)Cl, ΔE -1.03 ± 0.03 eV; barrier 2.34 ± 0.09 eV  (addition)
* CO/C(C)=C/CCCCl, ΔE -0.93 ± 0.03 eV; barrier 2.43 ± 0.09 eV  (addition)
* C=C/C(CCC)=[O+]/C.[Cl-], ΔE 0.75 ± 0.03 eV; barrier 2.82 ± 0.03 eV  (substitution at carbon)
Start: COCCCCl.FB(F)F
* COCCC(Cl)B(F)F.F, ΔE 1.47 ± 0.03 eV; barrier 2.87 ± 0.03 eV
Start: CP(C)CCCl.O=CO
* C.CP(CCCl)OC=O, ΔE -0.36 ± 0.03 eV; barrier 2.92 ± 0.03 eV
* CP(C)CC(Cl)C=O.O, ΔE 0.48 ± 0.03 eV; barrier 3.57 ± 0.03 eV
* CP(C)OC(O)CCCl, ΔE -0.50 ± 0.03 eV; barrier 3.81 ± 0.03 eV
* CC(O)OP(C)CCCl, ΔE -0.39 ± 0.03 eV; barrier 3.82 ± 0.03 eV
Start: CCCl.CN=[N+]=[N-]
* CCN=[N+]=NC.[Cl-], ΔE 1.28 ± 0.02 eV; barrier 2.54 ± 0.02 eV  (substitution at carbon)
* CN[N+](=[N-])CCCl, ΔE 0.77 ± 0.02 eV; barrier 3.22 ± 0.02 eV  (addition)
* CCCN=[N+]=[N-].Cl, ΔE -0.27 ± 0.02 eV; barrier 3.29 ± 0.02 eV